Lowest calculated barriers found (electronic energies, gas phase; products apart; closed-shell steps only; ±0.6 kcal/mol)

{
  "reactant": "C[C@@](S)(ON)[C@H]1CO1",
  "reactions_kcal_mol": [
    {
      "product": "C=C(ON)C1CO1.S",
      "barrier": 54,
      "reaction_energy": 22,
      "type": "loss of hydrogen sulfide"
    },
    {
      "product": "C/C(ON)=C1/CO1.S",
      "barrier": 67,
      "reaction_energy": 32,
      "type": "loss of hydrogen sulfide"
    }
  ]
}